Easiest reactions found, calculated (gas phase, no zero-point energy; reactants and products apart; closed-shell steps only)

# CC(C)C#CC(N)=S
→ CC(C)C#CC(=N)S: barrier 38.5 ± 0.6 kcal/mol, energy change 10.6 ± 0.6 kcal/mol
→ CC(C)=C=C=C(N)S: barrier 49.1 ± 0.6 kcal/mol, energy change 20.5 ± 0.6 kcal/mol
→ CC1CC1=C=C(N)S: barrier 69.4 ± 0.6 kcal/mol, energy change 34.3 ± 0.6 kcal/mol
→ CC(C)=C=C=C([NH3+])[S-]: barrier 72.9 ± 0.6 kcal/mol, energy change 40.0 ± 0.6 kcal/mol
→ C#CC(C)C.N=C=S: barrier 73.2 ± 0.6 kcal/mol, energy change 17.8 ± 0.6 kcal/mol

# CC1C=NN=C1.CCP(C)C=O
→ CCP(C)C(=O)[C@@H]1N=NC[C@@H]1C: barrier 38.2 ± 0.8 kcal/mol, energy change -21.6 ± 0.8 kcal/mol

# ClCC#COCC1NCP1
→ C=CNCPC(=C=O)CCl: barrier 35.8 ± 0.7 kcal/mol, energy change -48.1 ± 0.7 kcal/mol

# C[C@@H](F)[C@@H](C)Cl
→ C=CC(C)F.Cl: barrier 61.4 ± 0.4 kcal/mol, energy change 21.6 ± 0.4 kcal/mol
→ C=CC(C)Cl.F: barrier 62.9 ± 0.4 kcal/mol, energy change 16.7 ± 0.4 kcal/mol
→ C/C=C(\C)F.Cl: barrier 63.2 ± 0.4 kcal/mol, energy change 18.5 ± 0.4 kcal/mol
→ C/C=C(\C)Cl.F: barrier 65.1 ± 0.4 kcal/mol, energy change 14.5 ± 0.4 kcal/mol
→ CC(F)CCCl: barrier 77.2 ± 0.5 kcal/mol, energy change 0.8 ± 0.4 kcal/mol
→ C[C@H]1C[C@H]1Cl.F: barrier 85.8 ± 0.4 kcal/mol, energy change 25.2 ± 0.4 kcal/mol
→ C/C=C\Cl.CF: barrier 108.2 ± 0.5 kcal/mol, energy change 30.8 ± 0.4 kcal/mol

# CC/C=C(\C)[C@@](O)(F)[C@H](C)F
→ CC/C=C(\C)C(=O)C(C)F.F: barrier 40.6 ± 0.8 kcal/mol, energy change 8.8 ± 0.8 kcal/mol
→ C=CC(O)(F)/C(C)=C/CC.F: barrier 59.6 ± 0.8 kcal/mol, energy change 17.8 ± 0.8 kcal/mol
→ CC/C=C(C)/C(O)=C(/C)F.F: barrier 61.4 ± 0.8 kcal/mol, energy change 20.5 ± 0.8 kcal/mol
→ C=CF.CCC/C(C)=C(\O)F: barrier 66.7 ± 0.8 kcal/mol, energy change 32.8 ± 0.8 kcal/mol
→ C.C=CC(=C)[C@@](O)(F)[C@H](C)F: barrier 83.7 ± 2.1 kcal/mol, energy change 22.1 ± 0.8 kcal/mol
→ CC/C=C(C)/C(F)=C(\C)F.O: barrier 85.1 ± 0.8 kcal/mol, energy change 24.0 ± 0.8 kcal/mol
→ CC/C=C(\C)C(=O)F.CCF: barrier 90.9 ± 0.8 kcal/mol, energy change 5.1 ± 0.8 kcal/mol

# C[SiH2]C(N)/C=C(/C)[SiH3]
→ C[SiH2]C1C=C(C)[SiH2]N1.[H][H]: barrier 45.1 ± 0.6 kcal/mol, energy change -4.0 ± 0.6 kcal/mol
→ C/C=C/C(N[SiH3])[SiH2]C: barrier 53.2 ± 0.6 kcal/mol, energy change -10.6 ± 0.6 kcal/mol
→ C[SiH-]C([NH3+])/C=C(/C)[SiH3]: barrier 61.5 ± 0.6 kcal/mol, energy change 54.4 ± 0.6 kcal/mol
→ C[SiH2]C/C=C(/C)[SiH2]N: barrier 70.4 ± 0.7 kcal/mol, energy change -30.6 ± 0.6 kcal/mol
→ C[SiH2][C@@H]1N[C@H]1[C@H](C)[SiH3]: barrier 76.8 ± 0.6 kcal/mol, energy change 10.4 ± 0.6 kcal/mol

# COC(C)/C=N/SCN
→ C/C=C/NSCN.C=O: barrier 54.4 ± 0.6 kcal/mol, energy change 16.5 ± 0.6 kcal/mol
→ C=N.COC(C)CN=S: barrier 54.9 ± 0.6 kcal/mol, energy change 41.5 ± 2.1 kcal/mol

# C/C=C1/COP1.CC(S)CNN
→ CC[C@@]1(N(N)C[C@@H](C)S)COP1: barrier 51.0 ± 0.8 kcal/mol, energy change -19.5 ± 0.8 kcal/mol
→ CC[C@@]1(NNC[C@H](C)S)COP1: barrier 60.5 ± 0.8 kcal/mol, energy change -21.4 ± 0.8 kcal/mol

# C=C(C)ONCC
→ CC(C)=O.CC=N: barrier 29.4 ± 0.6 kcal/mol, energy change -33.9 ± 0.5 kcal/mol
→ C=C(C)OCNC: barrier 82.1 ± 0.5 kcal/mol, energy change -28.4 ± 0.5 kcal/mol

# O=C1CCNC1.OC1C=C(Br)C1
→ O[C@@H]1C=C(Br)[C@@H]1[C@@]1(O)CCNC1: barrier 28.1 ± 0.8 kcal/mol, energy change -17.4 ± 0.8 kcal/mol

# [O-]c1c#[n+][nH]c1
→ N#CC(=O)C=N: barrier 1.7 ± 2.0 kcal/mol, energy change -72.7 ± 2.0 kcal/mol

# CC(N)(Cl)[Si](C)(C)O
→ C=C(N)[Si](C)(C)O.Cl: barrier 21.8 ± 0.6 kcal/mol, energy change 21.0 ± 0.6 kcal/mol
→ CC(N)(O)[Si](C)(C)Cl: barrier 23.2 ± 0.6 kcal/mol, energy change 5.5 ± 0.6 kcal/mol
→ CC(C)(N)[Si](C)(O)Cl: barrier 23.8 ± 0.6 kcal/mol, energy change -25.0 ± 0.6 kcal/mol
→ C.CC(=[NH2+])[Si](C)([O-])Cl: barrier 74.3 ± 0.6 kcal/mol, energy change 8.6 ± 0.6 kcal/mol